Lowest calculated barriers found (gas phase, electronic energies; from a machine-learned potential, ±0.4 kcal/mol)

product, barrier, reaction energy (kcal/mol)

# C[C+](CC(C)C)C1CO1
CC(C)CC1(C)C=[O+]C1	17.1	-11.6  ([1,2] shift of a group)
C=[O+]/C=C(\C)CC(C)C	18.4	-5.8  (ring opening)
CC[C@@H]1C[C@@H](C)[C@H]2C[O+]12	34.8	-22.9
C[C+](CC1CO1)C(C)C	35.1	-0.5
CC(C=O)[CH+]CC(C)C	43.9	-9.2